Isomers, calculated energies in kcal/mol (gas phase, electronic energies; best shapes found; machine-learned potential, ±0.6 kcal/mol)

isomer,energy
CN(P)C(S)C/N=C/O,0.0
CN(P)C1CN(CO)S1,23.4
C=NCC(SO)N(C)P,25.6